Calculated reactions and barriers (gas phase, no zero-point energy; products apart; ±3 kJ/mol)

C[C:1](C)([OH:2])[O:3]CNCO>>C[C:1](C)=[O:2].OCNC[OH:3]
broken C1-O3, O2-H4; formed O3-H4
barrier 188 kJ/mol, ΔE = +56 kJ/mol

CC(C)(O)OC[NH:1][CH2:2][OH:3]>>CC(C)(O)OC[NH2:1].[CH2:2]=[O:3]
broken N1-C2, O3-H4; formed N1-H4
barrier 192 kJ/mol, ΔE = +82 kJ/mol

CC(C)(O)[O:1][CH2:2][NH:3]CO>>CC(C)(O)[OH:1].OC[N:3]=[CH2:2]
broken O1-C2, N3-H4; formed O1-H4
barrier 241 kJ/mol, ΔE = +76 kJ/mol

CC(C)(O)OC[NH:1][CH2:2][OH:3]>>CC(C)(O)OC[N:1]=[CH2:2].[OH2:3]
broken N1-H4, C2-O3; formed O3-H4
barrier 254 kJ/mol, ΔE = +67 kJ/mol

C[C:1](OCNCO)([CH3:2])[OH:3]>>C[C:1](OCNCO)=[CH2:2].[OH2:3]
broken C1-O3, C2-H4; formed O3-H4
barrier 274 kJ/mol, ΔE = +100 kJ/mol

C[C:1](O)([CH3:2])[O:3]CNCO>>C[C:1](O)=[CH2:2].OCNC[OH:3]
broken C1-O3, C2-H4; formed O3-H4
barrier 294 kJ/mol, ΔE = +102 kJ/mol

---

C/C(=C/[NH2:1])[C:2]1(C)O[N:3]1C>>C/C(C=[NH:1])=[C:2](\C)O[NH:3]C
broken N1-H4, C2-N3; formed N3-H4
barrier 153 kJ/mol, ΔE = -10 kJ/mol

C/C(=C/N)[C:1]1([CH3:2])N(C)[O:3]1>>C/C(=C/N)[C:1](N(C)[OH:3])=[CH2:2]
broken C1-O3, C2-H4; formed O3-H4
barrier 194 kJ/mol, ΔE = -27 kJ/mol

C/C(=C/[NH2:1])[C:2]1(C)N(C)[O:3]1>>C/C(C=[NH:1])=[C:2](/C)N(C)[OH:3]
broken N1-H4, C2-O3; formed O3-H4
barrier 196 kJ/mol, ΔE = -16 kJ/mol

C/C(=C/N)C1(C)[O:1][N:2]1[CH3:3]>>C/C(=C/N)C(C)([OH:1])[N:2]=[CH2:3]
broken O1-N2, C3-H4; formed O1-H4
barrier 197 kJ/mol, ΔE = -162 kJ/mol